Brc1ccccn1 with 14 partners: lowest calculated barriers found (gas phase, no zero-point energy; relative to separate molecules; products in contact; closed-shell steps only; machine-learned potential, ±0.7 kcal/mol)

hydrogen cyanide: BrC1=N[C@@H]2C=C[C@H]1C=N2, barrier 39.0 kcal/mol, ΔE +15.4 kcal/mol
furan: BrC1=N[C@@H]2C=C[C@H]1[C@H]1C=CO[C@H]12, barrier 33.0 kcal/mol, ΔE +6.8 kcal/mol
cyclopentadiene: Br[C@@]12N=CC=C[C@@H]1[C@@H]1C=C[C@H]2C1, barrier 30.8 kcal/mol, ΔE 0.0 kcal/mol
hydrazine: NNC1C=CCC(Br)=N1, barrier 40.9 kcal/mol, ΔE +8.2 kcal/mol
ozone: BrC1=N[C@@H]2OOO[C@@H]2C=C1, barrier 12.6 kcal/mol, ΔE -25.8 kcal/mol
vinyl alcohol: O=CCC1C=CC=C(Br)N1, barrier 27.6 kcal/mol, ΔE -1.4 kcal/mol
formaldehyde oxide: BrC1=CC=CC2OOCN12, barrier -2.8 kcal/mol, ΔE -29.4 kcal/mol
formonitrile oxide: BrC1=CC=CC2ON=CN12, barrier 17.4 kcal/mol, ΔE -11.3 kcal/mol
dimethylamine: C[N+](C)=C1C=CCC=N1.[Br-], barrier 40.4 kcal/mol, ΔE +2.5 kcal/mol
methylenetrimethylphosphorane: CP1(C)(C)CC2C=CC1(Br)N=C2, barrier 20.9 kcal/mol, ΔE +8.7 kcal/mol
isoprene: C=C(C)[C@@H]1C[C@@H]2C=C[C@H]1C(Br)=N2, barrier 28.6 kcal/mol, ΔE -3.5 kcal/mol
hydroxyborane: OBC1C=CCN=C1Br, barrier 37.8 kcal/mol, ΔE -3.5 kcal/mol
imidazole: Br[C@@]12C=C[C@@H](C=N1)[C@@H]1N=CN[C@@H]12, barrier 35.7 kcal/mol, ΔE +10.9 kcal/mol
hydrogen bromide: BrC1=CC=CC(Br)N1, barrier 9.0 kcal/mol, ΔE +4.7 kcal/mol